Calculated reactions, lowest barriers found (electronic energies, gas phase; relative to separate molecules; products apart, ions in contact; closed-shell steps only)

# CC1=C(O)C1
1. CC(C)=C=O; barrier 56.6 ± 0.3 kcal/mol; energy change -39.2 ± 0.2 kcal/mol
2. C=C=C(C)O; barrier 61.8 ± 0.2 kcal/mol; energy change -19.4 ± 0.2 kcal/mol
3. C=C1CC1=O.[H][H]; barrier 63.3 ± 0.2 kcal/mol; energy change 26.4 ± 0.2 kcal/mol  (loss of hydrogen)
4. CC1CC1=O; barrier 67.0 ± 0.2 kcal/mol; energy change -19.8 ± 0.2 kcal/mol
5. CC1=CC1=O.[H][H]; barrier 73.1 ± 0.2 kcal/mol; energy change 14.8 ± 0.2 kcal/mol  (loss of hydrogen)
6. C=C1C=C1O.[H][H]; barrier 75.5 ± 0.2 kcal/mol; energy change 38.6 ± 0.2 kcal/mol  (loss of hydrogen)

# C1=C2NOC2=CC1.NCON=S
1. NCON1S[C@@H]2C[C@H]1C1=C2ON1; barrier 2.5 ± 0.9 kcal/mol; energy change -19.5 ± 0.8 kcal/mol  ([4+2] cycloaddition)
2. NCON1S[C@@H]2C[C@H]1C1=C2NO1; barrier 4.1 ± 0.9 kcal/mol; energy change -20.5 ± 0.8 kcal/mol  ([4+2] cycloaddition)
3. NCONSC12C=CC=C1ON2; barrier 23.5 ± 0.8 kcal/mol; energy change -18.4 ± 0.8 kcal/mol  (addition)

# CC1=C(S)C(=O)CN1
1. CC1=[NH+]C=C([O-])C1S; barrier 59.0 ± 0.6 kcal/mol; energy change 28.4 ± 0.6 kcal/mol  (hydrogen shift)
2. C/N=C(/C)C(S)=C=O; barrier 96.5 ± 0.6 kcal/mol; energy change 29.6 ± 0.6 kcal/mol
3. CC1=C(S)C2(O)CN12; barrier 105.7 ± 0.6 kcal/mol; energy change 62.6 ± 0.6 kcal/mol

# C=C(C=O)OC.CCNCSC
1. C=[S+]CNCC.CO/C(C)=C\[O-]; barrier 41.6 ± 0.8 kcal/mol; energy change 37.6 ± 0.8 kcal/mol  (hydrogen transfer between molecules)

# CC1N=C1C#N.O=NC1NN1
1. CC1N=C1C(=N)ON=C1NN1; barrier 40.7 ± 0.8 kcal/mol; energy change -16.1 ± 0.8 kcal/mol  (addition)

# O=CC1C=NCC1
1. O[C@@H]1[C@@H]2CC=N[C@H]12; barrier 50.3 ± 0.5 kcal/mol; energy change 16.2 ± 0.5 kcal/mol
2. C1=CN=CC1.C=O; barrier 60.5 ± 0.5 kcal/mol; energy change 26.6 ± 0.5 kcal/mol  (loss of formaldehyde)
3. O/C=C1\C=NCC1; barrier 64.8 ± 0.5 kcal/mol; energy change 4.7 ± 0.5 kcal/mol  ([1,3] hydrogen shift)